Hydrogen shift, calculated (gas phase, no zero-point energy; closed-shell steps only; from a machine-learned potential)

(barrier, reaction energy; kcal/mol)
OC[N+]1=C(N=S)S[BH2-]C1>>OCN1CBSC1N=S  39.9 ± 2.1  -11.0 ± 2.1
FCC1CC(F)=CN1>>FCC1=[NH+][CH-]C(F)C1  58.3 ± 0.6  +22.7 ± 0.6
NNC1CBO1>>N/[NH+]=C1/C[BH2-]O1  59.1 ± 0.4  +10.9 ± 0.4
CC1=C(C=S)NOC1C>>CC1=C(C)/C(=C\[S-])[NH2+]O1  62.2 ± 0.6  +31.5 ± 0.7
CC1N(C)CC(=O)C1(C)C>>CC1=[N+](C)CC([O-])C1(C)C  65.2 ± 0.7  +44.7 ± 0.7
O=N/N=C1/COCC1=O>>O=[N+]=NC1COC=C1[O-]  70.9 ± 0.6  +22.2 ± 2.1
CC1=C2CC2CN(C)C1>>CC1=C2[CH-]C2C[NH+](C)C1  71.9 ± 0.6  +60.2 ± 0.6
CCC1(O)OCCC1=O>>CCC1(O)[OH+]CC=C1[O-]  72.0 ± 0.4  +53.8 ± 0.4
C[C@@H]1CN[C@H]1C(=N)N>>C[C-]1C[NH2+]C1C(=N)N  79.0 ± 0.6  +63.3 ± 0.6
CC[C@@H]1CNC[C@H]1F>>CCC1C[NH2+]C[C-]1F  79.2 ± 0.6  +73.2 ± 0.6
CN1OCC1C(=C=O)C#N>>CN1[OH+]C/C1=C(/C#N)[C-]=O  81.4 ± 0.7  +77.8 ± 0.7
CC1CNNC(=N)O1>>CC1[CH-]N[NH2+]C(=N)O1  82.1 ± 0.6  +81.6 ± 0.6